Computed reactions and their energies (gas phase, no zero-point energy; relative to separate molecules; products apart, ions in contact; closed-shell steps only)

product, reaction energy (eV)

Start: N#CC(O)=S.N#COC1CO1
N#CC(=O)SC(=N)OC1CO1	-1.12 ± 0.03
N#CC(=S)OC(=N)OC1CO1	-0.66 ± 0.03
OC1=C=NC(OC2CO2)=NS1	0.82 ± 0.03

---

Start: C=C(/C(C)=N\C)C(C)F
C=C(NC)C(=C)C(C)F	0.04 ± 0.03
C=C=C(C)N=C.CCF	1.70 ± 0.03

---

Start: CNC1(Cl)C(F)=C1Cl
CNC1=C(Cl)C1(F)Cl	-0.62 ± 0.02
C/N=C1C(F)=C\1Cl.Cl	0.65 ± 0.03
CN/C(Cl)=C(/F)[C]Cl	0.06 ± 0.02

---

Start: CC(C)/C=C/N
CC(C)CC=N	-0.09 ± 0.02
CC(C)=CC=N.[H][H]	1.24 ± 0.02

---

Start: N/C=C\C(F)(F)F
F.N=CC=C(F)F	1.23 ± 0.02
N=CCC(F)(F)F	-0.02 ± 0.02

---

Start: C=C1[C]N=CC1.CS/N=C\O
CC1=C=[N+]=CC1.CS/N=C\[O-]	-0.34 ± 0.09

---

Start: CN[C@@H]1[C@](C)(F)[C@]1(C)O
CN/C=C(/C)C(C)=O.F	-0.98 ± 0.03
CNC(O)/C(C)=C(/C)F	-0.55 ± 0.03
C=C1[C@H](NC)[C@]1(C)F.O	1.17 ± 0.03

---

Start: O=C1CCC1N=S
O=C1CCC=NS1	-1.96 ± 0.09
O=C1CC/C1=N/S	-0.80 ± 0.09